Calculated barriers (gas phase, no zero-point energy; relative to separate molecules; closed-shell steps only)

From O=C/C=C/CF.c1cc[nH]c1

| product | barrier (kcal/mol) | kind |
|---|---|---|
| O=C[C@H]1[C@H](CF)[C@H]2C=C[C@@H]1N2 | 21.2 ± 0.8 | [4+2] cycloaddition |
| O=CC[C@H](CF)[C@H]1C=CN=C1 | 47.1 ± 0.8 | addition |
| O=C[C@H](CCF)[C@@H]1C=CN=C1 | 48.4 ± 0.8 | addition |
| OC(/C=C/CF)n1cccc1 | 49.6 ± 0.8 | addition |
| O=C=C[C@H](CF)[C@H]1C=CNC1 | 50.8 ± 0.8 | addition |

From COC[C@]1(C)PCCN[C@H]1C

| product | barrier (kcal/mol) | kind |
|---|---|---|
| C=O.CC1NCCPC1(C)C | 84.0 ± 2.1 | loss of formaldehyde |
| C/C=N/CCPC(C)COC | 100.5 ± 0.8 |  |
| C.COCC1(C)C=NCCP1 | 106.8 ± 0.8 | loss of methane |
| C=N[C@@H](C)[C@](C)(COC)PC | 113.8 ± 0.8 |  |

From COCC1CCCCN1

| product | barrier (kcal/mol) | kind |
|---|---|---|
| COCC1[CH-]CCC[NH2+]1 | 73.2 ± 0.6 | hydrogen shift |
| CO[CH-]C1CCCC[NH2+]1 | 74.8 ± 0.6 | [1,3] hydrogen shift |
| COCC1CC[CH-]C[NH2+]1 | 74.8 ± 0.6 | hydrogen shift |
| C=O.CC1CCCCN1 | 90.8 ± 2.1 | loss of formaldehyde |
| C1C[C@H]2C[C@@H]1CN2.CO | 110.4 ± 0.7 | loss of methanol |
| C=NC(CCC)COC | 112.6 ± 0.6 |  |
| CCCC/N=C/COC | 115.3 ± 0.6 |  |

From C=CC=C.NCC=O

| product | barrier (kcal/mol) | kind |
|---|---|---|
| C=CC(C)O/C=C/N | 37.7 ± 0.6 | addition |
| C/C=C\CC(=O)CN | 38.3 ± 0.6 | addition |
| C/C=C\CNCC=O | 39.3 ± 0.6 | addition |
| C=CCCO/C=C/N | 45.5 ± 0.6 | addition |

From C=NC(C)(C)N.CN(C)[SiH2]Cl

| product | barrier (kcal/mol) | kind |
|---|---|---|
| CN(C)[SiH](Cl)N(C)C(C)(C)N | 44.9 ± 0.8 | addition |

From C1=CCC=C1.COC(=O)/C=C/C=O

| product | barrier (kcal/mol) | kind |
|---|---|---|
| COC(=O)[C@H]1[C@H](C=O)[C@@H]2C=C[C@H]1C2 | 9.1 ± 0.5 | [4+2] cycloaddition |
| COC(=O)[C@H]1C=CO[C@@H]2C=CC[C@@H]21 | 19.9 ± 0.6 | [4+2] cycloaddition |
| CO/C(O)=C/C(C=O)C1=CC=CC1 | 41.6 ± 0.6 | addition |
| CO/C(O)=C/C(C=O)C1=CCC=C1 | 49.0 ± 0.5 | addition |
| COC(/C=C/C=O)OC1C=CC=C1 | 63.3 ± 0.5 | addition |

From CS.O=C/C=C\CF

| product | barrier (kcal/mol) | kind |
|---|---|---|
| CSC(C=O)CCF | 44.6 ± 0.6 | addition |

From C=CC=C.CO/C=C/C=O

| product | barrier (kcal/mol) | kind |
|---|---|---|
| CO[C@H]1CC=CC[C@@H]1C=O | 23.4 ± 0.4 | [4+2] cycloaddition |
| CO/C=C/C1CC=CCO1 | 31.9 ± 0.4 | [4+2] cycloaddition |
| C=C[C@H]1COC=C[C@@H]1OC | 32.6 ± 0.4 | [4+2] cycloaddition |
| C/C=C\CC(=O)/C=C/OC | 43.4 ± 0.4 | addition |